Ring closure (ring of 5), calculated (electronic energies, gas phase; closed-shell steps only)

reaction energy in kcal/mol
C=CCCC(O)=[OH+] | OC1(O)C[CH+]CC1 | 29.6 ± 0.3
C#CCCC(=O)/C=C(\C)[O-] | [CH-]=C1CCC(=O)C1C(C)=O | 20.3 ± 0.5
C=COC(=C)CBr | BrC[C-]1CCC=[O+]1 | 24.7 ± 0.5
N=C([O-])Cc1cccs1 | O=C1C[C-]2SC=CC2N1 | 36.5 ± 0.7
C=C(C#CC#CS)C=O | [O-]/C=C1/C#CC(=C=[SH+])C1 | 85.1 ± 2.2
C=C(C)BC(N)=C(C)C | CC1=[BH-]C(=[NH2+])C(C)(C)C1 | -10.4 ± 0.7
C#CN(C)C#CC(C)O | CC(O)C1=C=[N+](C)[C-]=C1 | 18.8 ± 2.1